Lowest calculated barriers found (gas phase, electronic energies; products apart; closed-shell steps only; machine-learned potential)

Start: CC1(C)CCCPC1Br
1. CC1(C)C=[PH](Br)CCC1; barrier 45.3 ± 0.6 kcal/mol   ΔE 9.4 ± 0.7 kcal/mol
2. CC(C)(Br)C1CCCP1; barrier 62.2 ± 0.7 kcal/mol   ΔE -1.0 ± 0.6 kcal/mol
3. CC(C)CCC/P=C\Br; barrier 96.3 ± 0.7 kcal/mol   ΔE 22.1 ± 0.6 kcal/mol
4. C=PC(Br)C(C)(C)CC; barrier 98.3 ± 0.6 kcal/mol   ΔE 21.7 ± 0.6 kcal/mol

* * *

Start: C=C(C(N)=S)C(CSC)N=O
1. C=C1C(CSC)=NOC1(N)S; barrier 28.4 ± 0.8 kcal/mol   ΔE -16.4 ± 0.8 kcal/mol
2. C=C(C(N)=S)/C(CSC)=[NH+]/[O-]; barrier 34.5 ± 0.8 kcal/mol   ΔE -12.6 ± 0.8 kcal/mol
3. CSCC1=NOC/C1=C(\N)S; barrier 35.6 ± 0.8 kcal/mol   ΔE -15.9 ± 0.8 kcal/mol
4. CSCC1C2=C(N)SN1OC2; barrier 40.4 ± 0.8 kcal/mol   ΔE 36.2 ± 0.8 kcal/mol
5. C=C(C(N)=S)/C(CSC)=[NH+]\[O-]; barrier 46.6 ± 0.8 kcal/mol   ΔE -12.3 ± 0.8 kcal/mol
6. CSC[C@H](N=O)[C@]1(C)SC1=N; barrier 64.8 ± 0.8 kcal/mol   ΔE 15.6 ± 0.8 kcal/mol

* * *

Start: C=CN1CCPN1C
1. C/C=N\CC/P=N/C; barrier 34.3 ± 0.7 kcal/mol   ΔE -10.8 ± 0.6 kcal/mol
2. C=NPCC/N=C/C; barrier 36.0 ± 0.6 kcal/mol   ΔE -11.9 ± 0.6 kcal/mol
3. C=C[NH+]1CC[P-]N1C; barrier 51.8 ± 0.6 kcal/mol   ΔE 45.5 ± 0.6 kcal/mol
4. C=NPCC/N=C\C; barrier 52.4 ± 0.6 kcal/mol   ΔE -9.3 ± 0.6 kcal/mol
5. CCN1CC=PN1C; barrier 66.6 ± 0.6 kcal/mol   ΔE -2.0 ± 0.6 kcal/mol

* * *

Start: CNC/N=C(/CC(C)S)SN
1. C=C(NCNC)SN.C=CS; barrier 60.7 ± 0.8 kcal/mol   ΔE 33.0 ± 0.8 kcal/mol
2. C/C=C/C(=N/CNC)SN.S; barrier 75.0 ± 0.8 kcal/mol   ΔE 23.1 ± 0.8 kcal/mol
3. CC=S.CNC/N=C(/C)SN; barrier 79.6 ± 0.8 kcal/mol   ΔE 22.8 ± 0.8 kcal/mol
4. CNC/N=C(\SN)SC(C)C; barrier 105.2 ± 0.8 kcal/mol   ΔE 0.7 ± 0.8 kcal/mol

* * *

Start: C1=C2OCC1O2
1. O=C1C=CCO1; barrier 2.5 ± 2.0 kcal/mol   ΔE -139.8 ± 2.1 kcal/mol
2. C#COCC=O; barrier 9.6 ± 2.0 kcal/mol   ΔE -71.5 ± 2.1 kcal/mol

* * *

Start: NC#COC#CCl
1. [NH2+]=C=C([O-])C#CCl; barrier 41.5 ± 2.1 kcal/mol   ΔE -32.9 ± 0.5 kcal/mol
2. NC1=[C-][O+]=C=C1Cl; barrier 42.4 ± 0.7 kcal/mol   ΔE 4.3 ± 2.1 kcal/mol
3. N=C=C1O/C1=C\Cl; barrier 53.2 ± 0.6 kcal/mol   ΔE -27.1 ± 0.5 kcal/mol
4. N=C[C]OC#CCl; barrier 76.7 ± 0.5 kcal/mol   ΔE 21.4 ± 0.5 kcal/mol

* * *

Start: C=C(F)OC1=CC1
1. C=C=CCC(=O)F; barrier 40.3 ± 0.6 kcal/mol   ΔE -55.4 ± 0.5 kcal/mol
2. C#CCCC(=O)F; barrier 40.9 ± 0.6 kcal/mol   ΔE -55.6 ± 0.5 kcal/mol
3. O=C(F)CC1=CC1; barrier 59.4 ± 0.5 kcal/mol   ΔE -35.7 ± 0.5 kcal/mol
4. CC1(F)OC12C=C2; barrier 69.4 ± 0.6 kcal/mol   ΔE -1.6 ± 0.5 kcal/mol
5. C#CF.O=C1CC1; barrier 71.5 ± 0.5 kcal/mol   ΔE 26.9 ± 0.5 kcal/mol
6. C=CF.O=C1C=C1; barrier 81.1 ± 0.5 kcal/mol   ΔE 1.0 ± 0.5 kcal/mol

* * *

Start: C/C=C(/C)C(=O)SP
1. CCC(C)=C=O.P=S; barrier 36.1 ± 0.6 kcal/mol   ΔE 29.3 ± 0.6 kcal/mol
2. C=C/C(C)=C(\O)SP; barrier 37.6 ± 0.6 kcal/mol   ΔE 15.7 ± 0.6 kcal/mol
3. C=CC(C)=C=O.PS; barrier 56.5 ± 0.6 kcal/mol   ΔE 31.9 ± 0.6 kcal/mol
4. CCC1(C)PSC1=O; barrier 65.6 ± 0.6 kcal/mol   ΔE -13.6 ± 0.6 kcal/mol